Computed activation energies (electronic energies, gas phase; relative to the pair in contact; closed-shell steps only; machine-learned potential)

C=[NH2+].O/C=C/B(O)O

| product | barrier (eV) |
|---|---|
| C=N.OB(O)CC=[OH+] | 0.63 ± 0.02 |
| [NH3+]COB(O)/C=C/O | 1.12 ± 0.02 |
| C[NH2+]C(C=O)B(O)O | 1.89 ± 0.03 |


O/C=C\CCO.[Cl-]

| product | barrier (eV) |
|---|---|
| O=CCCCO.[Cl-] | 1.33 ± 0.02 |
| O.[O-]/C=C\CCCl | 2.95 ± 0.02 |


COC(=O)/C=C/O.[Br-]

| product | barrier (eV) |
|---|---|
| COC(=O)/C=[C-]/Br.O | 3.54 ± 0.03 |
| CBr.O=C([O-])/C=C/O | 3.56 ± 0.03 |


O/C=C\c1ccco1.[Br-]

| product | barrier (eV) |
|---|---|
| Br/[C-]=C/c1ccco1.O | 3.51 ± 0.03 |


C=[N+]([O-])[O-].CC#CCOC(C)=O

| product | barrier (eV) |
|---|---|
| CC#CCOC(C)([O-])C[N+](=O)[O-] | 0.43 ± 0.04 |
| CC#CCC[N+](=O)[O-].CC(=O)[O-] | 0.88 ± 0.04 |
| C=C=C(C)O[N+](=C)[O-].CC(=O)[O-] | 1.10 ± 0.04 |
| C=C=[C-]C.CC(=O)OC[N+](=O)[O-] | 2.29 ± 0.09 |


O/C=C/CF.O=N[O-]

| product | barrier (eV) |
|---|---|
| O=N[C@H](O)[C@H]([O-])CF | 2.80 ± 0.09 |


C=[NH2+].COc1ccc(/C=C\O)cc1

| product | barrier (eV) |
|---|---|
| COC1=C[C@H]2C[NH2+][C@@H]1C=C2/C=C\O | 0.92 ± 0.04 |


O/C=C/Br.[Cl-]

| product | barrier (eV) |
|---|---|
| O/C=C\Cl.[Br-] | 1.45 ± 0.02 |